[1,2] shift of a group, calculated barrier (electronic energies, gas phase; closed-shell steps only; machine-learned potential)

barrier in kcal/mol
CP(C)/C=C/C([O-])F → CP(C)[CH-]C(F)C=O: 14.6 ± 0.6
CC/C(=N\O)N1OCS1 → CCC(=N\O)/N=S1\CO1: 18.4 ± 2.1
B[C@@H]1N[C@@H]1Br → BrC1[BH2-]C=[NH+]1: 21.8 ± 0.4
O=C1CONSC1=O → O=C1CO[NH+]([S-])C1=O: 25.3 ± 0.6
N[C@@H]1CC[C@@H](Cl)S1 → NC1CC[CH-][S+]1Cl: 38.5 ± 0.5
C[C@@]1(O)C[C@@]1(O)N=N → CC1(O)CC(O)=[N+]1[NH-]: 39.0 ± 0.6
CC(Cl)(CC1CC1)SF → C[C-](CC1CC1)[S+](F)Cl: 40.3 ± 0.6
NC1C(=O)C=CC(=O)C1=[N+]([O-])[O-] → O=C1C=CC(=O)C(N([O-])[O-])=C[NH2+]1: 53.2 ± 0.8
Cl[C@@H]1C[C@H]2SC[C@@H]1S2 → ClC1C[CH-][S+]2SCC12: 55.9 ± 2.1
CC(C)(C)[S+]=C=NC[SiH3] → C=[N+]([SiH3])[C]SC(C)(C)C: 58.0 ± 0.6
CCP(C)C(C)SC → CC=P(C)(CC)SC: 71.9 ± 2.1